Lowest calculated barriers found (gas phase, no zero-point energy; from a machine-learned potential, ±0.6 kcal/mol)

C#C/C(C)=C\S

| product | barrier (kcal/mol) | reaction energy (kcal/mol) |
|---|---|---|
| C=C=C(C)C=S | 30.2 | -3.0 |

C[C@@]12S[C@@H]1CC2=C(O)O

| product | barrier (kcal/mol) | reaction energy (kcal/mol) |
|---|---|---|
| CC1=C(C(=O)O)CC1S | 25.4 | -26.1 |
| CC1=C(S)CC1=C(O)O | 40.2 | -0.2 |
| C=C1C(=C(O)O)CC1S | 42.8 | -1.0 |